Computed reactions and barriers (gas phase, no zero-point energy; reactants and products apart; closed-shell steps only; from a machine-learned potential)

reactant: C[C@@H:2](C=[CH2:1])[C@@H:3](C)[CH:4](C)C
product: C/[CH:2]=C/[CH3:1].C[CH:3]=[C:4](C)C
bonds: broken C2–C3, C4–H5; formed C1–H5
barrier: 56.7 ± 0.4 kcal/mol
reaction energy: 17.5 ± 0.4 kcal/mol

---

reactant: BrC1CC[CH:1]=[CH:2]1.C(C=[CH2:4])=[CH2:3]
product: Br[C@@H]1CC[C@@H:1]2[C@H:2]1[CH2:4]C=C[CH2:3]2
bonds: formed C1–C3, C2–C4
barrier: 21.4 ± 0.7 kcal/mol
reaction energy: -40.5 ± 0.7 kcal/mol

reactant: BrC1CC[CH:1]=[CH:2]1.C(C=[CH2:4])=[CH2:3]
product: Br[C@@H]1CC[C@H:1]2[C@@H:2]1[CH2:3]C=C[CH2:4]2
bonds: formed C1–C4, C2–C3
barrier: 28.6 ± 0.7 kcal/mol
reaction energy: -40.2 ± 0.7 kcal/mol

reactant: C1=[CH:1]CC[CH:2]1[Br:3].C=C[CH:5]=[CH2:4]
product: C=C[C@H:5]([Br:3])[CH2:4][C@@H:1]1C=[CH:2]CC1
bonds: broken C2–Br3; formed C1–C4, Br3–C5
barrier: 34.3 ± 2.1 kcal/mol
reaction energy: -19.6 ± 0.7 kcal/mol

reactant: Br[CH:2]1C=[CH:1]CC1.C=C[CH:4]=[CH2:3]
product: C=C[C@H:4]([C@H:1]1C=[C:2](Br)CC1)[CH3:3]
bonds: broken C2–H5; formed C1–C4, H5–C3
barrier: 39.5 ± 0.7 kcal/mol
reaction energy: -20.0 ± 0.7 kcal/mol

reactant: Br[CH:2]1C=[CH:1]CC1.C=C[CH:3]=[CH2:4]
product: C=C[C@@H:3]([C@H:1]1C=[C:2](Br)CC1)[CH3:4]
bonds: broken C2–H5; formed C1–C3, H5–C4
barrier: 43.9 ± 2.1 kcal/mol
reaction energy: -20.1 ± 0.7 kcal/mol

---

reactant: CC(C=[CH2:4])=[CH2:3].SC1CC[CH:1]=[CH:2]1
product: CC1=C[CH2:4][C@H:1]2CC[C@@H](S)[C@H:2]2[CH2:3]1
bonds: formed C1–C4, C2–C3
barrier: 29.9 ± 0.8 kcal/mol
reaction energy: -41.0 ± 0.8 kcal/mol

reactant: CC(C=[CH2:4])=[CH2:3].SC1CC[CH:1]=[CH:2]1
product: CC1=C[CH2:4][C@@H:2]2[C@H](S)CC[C@@H:1]2[CH2:3]1
bonds: formed C1–C3, C2–C4
barrier: 30.8 ± 0.8 kcal/mol
reaction energy: -41.0 ± 0.8 kcal/mol

reactant: C=C[C:3](C)=[CH2:2].SC1C=C[CH2:1]C1
product: C=C[C:3](C)([C@H:1]1C=C[C@H](S)C1)[CH3:2]
bonds: broken C1–H4; formed C1–C3, H4–C2
barrier: 44.7 ± 2.2 kcal/mol
reaction energy: -19.8 ± 0.8 kcal/mol

reactant: C1=CC([SH:1])CC1.C=C[C:3](C)=[CH2:2]
product: C=C[C@@H:3](C)[CH2:2][S:1][C@H]1C=CCC1
bonds: broken S1–H4; formed S1–C2, H4–C3
barrier: 58.2 ± 0.8 kcal/mol
reaction energy: -16.8 ± 0.8 kcal/mol